Reactions found by calculation (electronic energies, gas phase; products apart; closed-shell steps only; ±3 kJ/mol)

reactant: C=C1S[C@H](C)C2=C[CH2:1][C@@H:2]12
product: C=C1SC(C)C(C=[CH2:1])=[CH:2]1
bonds: broken C1–C2
barrier: 104 kJ/mol
reaction energy: -102 kJ/mol

reactant: C1=C2[C@@H](C1)C(=[CH2:1])[S:2][C@@H:3]2[CH3:4]
product: C1=C([CH:3]=[CH2:4])C(C([CH3:1])=[S:2])C1
bonds: broken S2–C3, C4–H5; formed C1–H5
barrier: 223 kJ/mol
reaction energy: 11 kJ/mol

reactant: C[C@H]1S[C:2](=[CH2:1])[C@H]2[C:3]1=C[CH2:4]2
product: C[C@H]1S[C@@:2]2([CH3:1])[C@H]3[C@@:3]12C=[CH:4]3
bonds: broken C4–H5; formed C1–H5, C2–C3
barrier: 259 kJ/mol
reaction energy: 110 kJ/mol

reactant: CC[C@H:2](C#[CH:1])[C@H:3](CC(C)C)[CH3:4]
product: CC(C)C[CH:3]=[CH2:4].CC[CH:2]=C=[CH2:1]
bonds: broken C2–C3, C4–H5; formed C1–H5
barrier: 252 kJ/mol
reaction energy: 100 kJ/mol